Calculated reaction energies (gas phase, electronic energies; products apart; closed-shell steps only; ±0.6 kcal/mol)

C#CC[CH:1](C)[O:2][N+:3](=O)[O-:4] → C#CC[C:1](C)=[O:2].O=[N:3][OH:4] (fragmentation): broken C1-H5, O2-N3; formed O4-H5; energy change -20.9 kcal/mol

C#CC[CH:2]([CH3:1])[O:3][N+](=O)[O-:4] → C#CC[CH:2]=[CH2:1].[O-][N+](=[O:3])[OH:4] (fragmentation): broken C1-H5, C2-O3; formed O4-H5; energy change 20.5 kcal/mol